Computed reactions, easiest found (gas phase, electronic energies; products apart; closed-shell steps only; from a machine-learned potential, ±2 kJ/mol)

reaction, barrier, reaction energy (kJ/mol)
C=C(C)NC(=O)CC>>CCC(=O)N=C(C)C  285  +9
C=C(C)NC(=O)CC>>C=C(C)N/C(O)=C/C  298  +97
C=C(C)NC(=O)CC>>C=C=C.CCC(=N)O  299  +193
C=C(C)NC(=O)CC>>C#CC.CCC(=N)O  301  +188
C=C(C)NC(=O)CC>>C=C(C)N.CC=C=O  320  +164
C=C(C)NC(=O)CC>>C=C(C)N=C=O.CC  356  +69
C=C(C)NC(=O)CC>>C=C1COC(CC)N1  399  +88
C=C1NC1(N)CCC>>C=C([NH-])C(=[NH2+])CCC  76  +9
C=C1NC1(N)CCC>>C=C1N=C1CCC.N  205  +86
C=C1NC1(N)CCC>>C=C(N)C(=N)CCC  216  -115
C=C1NC1(N)CCC>>C=C/N=C(/N)CCC  291  -122